Calculated reactions, lowest barriers found (gas phase, electronic energies; reactants and products apart; closed-shell steps only; from a machine-learned potential)

Start: C=C=C1NCN/C1=C\C
→ C=C1C2=C(NCN2)C1C: barrier 2.14 ± 0.03 eV, ΔE = 0.60 ± 0.03 eV  (ring closure (ring of 4))
→ C=C=C(N)/C(=C/C)N=C: barrier 2.77 ± 0.03 eV, ΔE = 0.43 ± 0.03 eV
→ C=C=C(N=C)/C(N)=C/C: barrier 2.88 ± 0.03 eV, ΔE = 0.31 ± 0.03 eV


Start: C[C@@H](CF)[C@H](O)S
→ CC(C=S)CF.O: barrier 1.62 ± 0.02 eV, ΔE = 0.59 ± 0.02 eV  (loss of water)
→ CC(C=O)CF.S: barrier 2.07 ± 0.02 eV, ΔE = 0.53 ± 0.02 eV  (loss of hydrogen sulfide)
→ CCCF.OC=S: barrier 3.32 ± 0.02 eV, ΔE = 0.47 ± 0.02 eV


Start: COC(C)/C(=C/S)CS
→ C=C(C=S)C(C)OC.S: barrier 1.53 ± 0.03 eV, ΔE = 0.74 ± 0.03 eV  (loss of hydrogen sulfide)
→ C=O.CC=C(CS)CS: barrier 2.24 ± 0.03 eV, ΔE = 0.60 ± 0.03 eV  (loss of formaldehyde)
→ CO[C@@H](C)[C@]1(CS)CS1: barrier 2.37 ± 0.03 eV, ΔE = -0.10 ± 0.03 eV


Start: CC12CCON1CO2
→ C=O.CC1=NOCC1: barrier 1.89 ± 0.02 eV, ΔE = -0.01 ± 0.03 eV  (retro-[2+2] cycloaddition)
→ C=NOCCC(C)=O: barrier 2.09 ± 0.03 eV, ΔE = -0.51 ± 0.02 eV


Start: CC1=NC(C)N1.NCNC#CO
→ C[C@H]1N[C@@](C)(C(=C=O)NCN)N1: barrier -0.06 ± 0.04 eV, ΔE = -1.84 ± 0.04 eV  (addition)
→ CC1=NC(C)N1.NCN=C=CO: barrier 1.53 ± 0.04 eV, ΔE = -0.62 ± 0.04 eV  (hydrogen shift, carried by another molecule)


Start: CCCC=C=C(Br)CN
→ Br.CCCC=C=C=CN: barrier 2.45 ± 0.09 eV, ΔE = 1.00 ± 0.03 eV  (loss of hydrogen bromide)
→ CCC/C=C/C1(Br)CN1: barrier 2.47 ± 0.09 eV, ΔE = -0.03 ± 0.03 eV
→ C=N.CCCCC#CBr: barrier 2.51 ± 0.03 eV, ΔE = 1.37 ± 0.03 eV
→ C#CC(Br)CN.C=CC: barrier 2.63 ± 0.03 eV, ΔE = 1.16 ± 0.03 eV  (loss of propene)
→ C=N.CCCC=C=CBr: barrier 3.32 ± 0.03 eV, ΔE = 1.12 ± 0.03 eV
→ NC[C@@]1(Br)[C@@H]2CCC[C@@H]21: barrier 3.54 ± 0.03 eV, ΔE = -0.93 ± 0.03 eV